Calculated relative energies of isomers, kJ/mol (gas phase, electronic energies; best shapes found; ±3 kJ/mol)

isomer,energy
C=C(O)CCC(=O)/C=N/C,0
CN1[C@@H]2C(=O)CC[C@@]21CO,22
C=C1CCC(=O)C1N(C)O,112

isomer,energy
NCC(CO)OP(=O)(O)O,0
NCC1COP(O)(O)(O)O1,52
OCC1CNP(O)(O)(O)O1,71

isomer,energy
CC(ON)N1CCCC1,0
CC([NH2+][O-])N1CCCC1,69
CC(ON)[NH+]1C[CH-]CC1,331

isomer,energy
O=C(O)C(CO)OP(=O)(O)O,0
O=C1OP(O)(O)(O)OC1CO,33
O=C(O)C1COP(O)(O)(O)O1,37
O=P(O)(O)OC(CO)=C(O)O,92

isomer,energy
CC(C)(C)C(O)COP(=O)(O)O,0
CC(C)(C)C(CO)OP(=O)(O)O,1
CC(C)(C)C1COP(O)(O)(O)O1,31
CC(C)(C)C1OP(O)(O)(O)C1O,141
CC(C)(C)C1(CO)OP1(O)(O)O,204

isomer,energy
CC1(C)N=CCC1F,0
C=C(C)C(F)CC=N,75
CC(C)=N/C=C\CF,81
CC1(C)N[C]CC1F,140
CC1(C)[C@@H]2C[C@@H](F)N21,156